Lowest calculated barriers found (gas phase, no zero-point energy; products apart; closed-shell steps only; from a machine-learned potential)

Start: C[C@@H](O)[C@]1(O)CO[C@@H]1S

| product | reaction energy (kcal/mol) | barrier (kcal/mol) |
|---|---|---|
| C[C@@H](O)[C@@](O)(C=S)CO | -9.9 ± 0.6 | 31.9 ± 0.6 |
| C=O.CC(O)/C(O)=C\S | 8.2 ± 0.6 | 61.4 ± 2.1 |
| C[C@@H]1CO[C@H](S)C1=O.O | -17.0 ± 0.6 | 63.5 ± 0.7 |
| C=C(O)C(C)O.O=CS | -2.9 ± 0.6 | 65.4 ± 0.6 |
| CC(O)C(=O)COCS | -10.0 ± 0.6 | 78.5 ± 0.6 |
| CC(O)C1=C(S)OC1.O | 18.2 ± 0.6 | 79.6 ± 0.6 |
| C/C(O)=C1\COC1S.O | 9.4 ± 0.6 | 81.5 ± 0.6 |

* * *

Start: CO[C@@](C)(O)[C@@H](C)C#N

| product | reaction energy (kcal/mol) | barrier (kcal/mol) |
|---|---|---|
| CC(=O)C(C)C#N.CO | 12.0 ± 0.6 | 42.7 ± 0.6 |
| C=C(OC)C(C)C#N.O | 17.7 ± 0.6 | 68.3 ± 0.6 |
| C=C(O)C(C)C#N.CO | 22.8 ± 0.6 | 68.4 ± 0.6 |
| C=C(O)OC.CC=C=N | 49.9 ± 0.6 | 70.3 ± 0.6 |
| CCC#N.COC(C)=O | -3.6 ± 0.6 | 70.9 ± 0.6 |
| C.COC(=O)C(C)C#N | -1.8 ± 0.6 | 80.3 ± 0.7 |

* * *

Start: O=C1CCCC2CN2C1=O

| product | reaction energy (kcal/mol) | barrier (kcal/mol) |
|---|---|---|
| CC1=NC(=O)C(=O)CCC1 | -15.9 ± 0.7 | 64.8 ± 2.1 |
| [O-]C1=C(O)[N+]2=CC2CCC1 | 46.6 ± 0.7 | 79.4 ± 0.7 |
| O=CC(=O)CCCC1=NC1 | 30.0 ± 0.7 | 80.6 ± 0.7 |
| C=CCC1CN1C(O)=C=O | 53.4 ± 0.7 | 82.4 ± 0.8 |
| O=C=C(O)CCCC1=NC1 | 49.7 ± 0.7 | 89.1 ± 0.8 |